Calculated reaction path (gas phase, electronic energies; machine-learned potential, ±0.8 kcal/mol)

CNC(=C(F)F)C(C)CNO → CN[C@]1(C(F)F)ONC[C@H]1C

Start (Å)
C 0.57 2.45 -1.34
N 0.07 1.09 -1.31
C -0.44 0.53 -0.12
C -0.80 1.23 0.95
F -0.75 2.54 1.11
F -1.30 0.67 2.05
C -0.59 -0.98 -0.17
C -1.99 -1.48 0.16
C 0.47 -1.69 0.67
N 1.82 -1.31 0.28
O 2.27 -0.25 1.13
H 1.02 2.63 -2.31
H 1.31 2.66 -0.56
H -0.25 3.15 -1.21
H 0.73 0.44 -1.71
H -0.39 -1.24 -1.21
H -2.06 -2.55 -0.03
H -2.25 -1.30 1.21
H -2.73 -0.97 -0.46
H 0.31 -1.50 1.74
H 0.37 -2.77 0.50
H 2.45 -2.07 0.53
H 2.35 0.50 0.53

Saddle point (Å), 38.6 kcal/mol above the start
C 0.72 2.39 -1.32
N 0.06 1.09 -1.28
C -0.38 0.47 -0.20
C -0.32 1.07 1.13
F -0.44 2.42 1.17
F -1.25 0.57 1.99
C -0.52 -1.01 -0.28
C -1.94 -1.52 -0.01
C 0.50 -1.65 0.69
N 1.85 -1.19 0.41
O 2.04 0.14 0.82
H 0.99 2.59 -2.35
H 1.62 2.32 -0.71
H 0.07 3.17 -0.96
H 0.28 0.47 -2.04
H -0.23 -1.31 -1.29
H -1.97 -2.60 -0.16
H -2.25 -1.30 1.01
H -2.66 -1.06 -0.69
H 0.19 -1.43 1.71
H 0.48 -2.73 0.54
H 2.50 -1.77 0.93
H 0.85 0.65 1.34

Product (Å), -21.6 kcal/mol from the start
C 1.23 2.19 -1.15
N 0.38 1.01 -1.21
C 0.22 0.28 0.01
C -0.33 1.21 1.09
F -1.45 1.84 0.68
F -0.65 0.51 2.21
C -0.59 -1.01 -0.25
C -2.06 -1.03 0.11
C 0.27 -2.06 0.45
N 1.61 -1.54 0.19
O 1.46 -0.15 0.61
H 1.45 2.51 -2.16
H 2.17 2.02 -0.62
H 0.69 3.01 -0.66
H 0.74 0.36 -1.90
H -0.50 -1.18 -1.32
H -2.49 -1.98 -0.20
H -2.22 -0.92 1.18
H -2.59 -0.23 -0.40
H 0.03 -2.10 1.52
H 0.17 -3.05 0.00
H 2.26 -1.89 0.88
H 0.40 1.97 1.38

Changing bonds at start, saddle and product (Å; atoms numbered as listed): O11–H23 0.96, 1.40, 2.49; C3–O11 3.08, 2.65, 1.44; C4–H23 3.26, 1.26, 1.09